Addition, calculated (gas phase, electronic energies; relative to separate molecules; closed-shell steps only; ±0.7 kcal/mol)

barrier in kcal/mol
C#CC(C)(C)C.CS → C=C(SC)C(C)(C)C: 48.5
C#CC1CO1.c1c[nH]cn1 → C=C(C1CO1)n1ccnc1: 57.7
C#CC=C.c1c[nH]cn1 → C=C=CCn1ccnc1: 58.8
C#CC(F)F.c1cc[nH]c1 → FC(F)C#CC1C=CCN1: 50.2
C#CCCl.C=CN(C)C → CC(C=C=CCl)N(C)C: 31.7
BrCCC1=CC1.N#CC#CNS → N#CC#CN(S)[C@@H]1C[C@H]1CCBr: 55.2